Isomers, calculated energies in eV (gas phase, no zero-point energy; best shapes found; machine-learned potential)

CC(=O)C/C=[NH+]/O  0.00
CC(=[OH+])C/C=N/O  0.17 ± 0.02
CC(=O)C/C=N/[OH2+]  1.33 ± 0.02

---

C=C(COC)OC  0.00
COCC1(C)CO1  0.09 ± 0.01
COC1(C)COC1  0.09 ± 0.01

---

CC(C=O)/C=C(\N)CO  0.00
C/C=C/C(=C/ON)CO  2.24 ± 0.03
C[C@@H]1C=C(CO)[C@H]1ON  2.61 ± 0.03

---

C=C1SC1=O  0.00
C=C1OC1=S  0.93 ± 0.02
C=C([O-])C#[S+]  1.37 ± 0.02